[R]CS(=O)(=O)Cl with vinyl alcohol (addition): calculated barriers for 6 substituents R (gas phase, no zero-point energy; relative to separate molecules; lowest routes found; ±0.7 kcal/mol)

R = oxiranyl: C=CO.O=S(=O)(Cl)CC1CO1 → CC(O)OS(=O)(Cl)=CC1CO1

| R | barrier (kcal/mol) | reaction energy (kcal/mol) |
|---|---|---|
| oxiranyl | 44.8 | 20.9 |
| ethyl | 46.0 | 22.6 |
| vinyl | 46.8 | 17.9 |
| cyclopropyl | 47.1 | 23.4 |
| hydroxy | 47.2 | 24.7 |
| H | 49.1 | 21.4 |